Retro-[2+2] cycloaddition, calculated reaction energy and barrier (gas phase, no zero-point energy; products apart; closed-shell steps only)

reaction energy, barrier in kcal/mol
- CC1(O)C[O+]([BH2-]/C(Cl)=C2/CN2)N1 → C=[O+][BH2-]/C(Cl)=C1/CN1.CC(=N)O: -32 ± 1, 31 ± 2
- C=C(CN)SC1OCN1C → C=C(CN)S/C=N\C.C=O: +3 ± 1, 34 ± 1
- CP1CC(CO)S1 → C=CCO.CP=S: +27 ± 1, 39 ± 1
- O=C[C@@H]1NC[C@@]1(F)Br → C=N.O=C/C=C(\F)Br: +17 ± 1, 60 ± 2
- CN1CC(C)(F)C1 → C=C(C)F.C=NC: +15 ± 1, 65 ± 2
- NCC1(F)COC1 → C=C(F)CN.C=O: +11 ± 1, 67 ± 2